[1,3] hydrogen shift: 5 computed examples (gas phase, electronic energies; closed-shell steps only; machine-learned potential, ±0.6 kcal/mol)

barrier in kcal/mol
- O=C1C(=O)[C@H]2[SiH2][C@@H]12 → O=C1C(O)=C2[SiH2]C12: 77.0
- O=C(O)C(CP)NO → ONC(CP)=C(O)O: 78.0
- C[C@H]1C(=O)N[C@@]1(C)CBr → C[C@H]1C(O)=N[C@@]1(C)CBr: 62.5
- NC1(S)CCC(=O)CO1 → NC1(S)CCC(O)=CO1: 70.1
- C/C(Br)=N/CC(S)CS → C=C(Br)NCC(S)CS: 74.4